Addition, calculated (gas phase, electronic energies; relative to separate molecules; closed-shell steps only; from a machine-learned potential)

barrier in kcal/mol
C=C1C=NC1=O.CC1=C2[C-](Cl)[NH+]12 → CC1=[N+]2[C-](Cl)[C@]12C[C@@H]1C=NC1=O: 2.8 ± 0.8
C#CO.C=CC=C → C=CCCC=C=O: 19.4 ± 0.3
C#CP(C)C.[N-]=[N+]=N → C=C(N=[N+]=[N-])P(C)C: 23.7 ± 0.6
C#CC=C.CBC → CC=C=CB(C)C: 31.0 ± 0.5
C#CC(C)=O.CS → C#CC(C)(O)SC: 35.2 ± 0.5
C#CCN.Cl → C=C(Cl)CN: 36.9 ± 0.4
C#CC(N)=O.C=[N+](C)[O-] → C#CC(N)(O)C[N+](=C)[O-]: 38.5 ± 0.7
Br.C#CS(C)(=O)=O → CS(=O)(=O)/C=C/Br: 41.4 ± 0.5
C#CNC(C)=O.O=CO → CC(=O)N[C]COC=O: 41.6 ± 0.7
C#CS(C)(=O)=O.[SiH4] → C#C[SH](C)(=O)O[SiH3]: 42.2 ± 0.5
C#CBr.NO → C=C(Br)ON: 42.2 ± 0.4
C#Cc1cccs1.Cl → C#CC1(Cl)CC=CS1: 43.5 ± 0.6
C#COC(C)=O.Oc1ccccc1 → CC(=O)O[C]CC1C=CC=CC1=O: 48.7 ± 0.6
C#CO.c1ccoc1 → OC#CC1C=CCO1: 48.9 ± 0.3
C#CN.CN → N[C]CCN: 50.5 ± 2.0
C/C=C1\SC1F.C=C(Cl)C(C)O → C=C(Cl)[C@H](C)O[C@H](C)[C@H]1S[C@H]1F: 50.6 ± 0.8
C#CCC=C.F → C=CC/C=C/F: 53.2 ± 0.4
C#C.S → C=CS: 53.2 ± 0.2
C#CC(=C)C.CCO → C=C=C(C)COCC: 54.9 ± 0.4
C#CS(C)(=O)=O.CO → C=C=S(C)(=O)OCO: 55.4 ± 0.6
C#Cc1ccncc1.C=CO → C#CC1=CCN=CC1CC=O: 56.8 ± 0.8
C#CC(=C)C.O → CC(C)=C=CO: 59.4 ± 0.2
C#CC(C)=O.CS → CC(O)=C=CCS: 64.2 ± 0.5
C#CN.C=COC → C#CNCCOC: 68.7 ± 0.5
C#CC(=O)O.CP(C)C → C#CC(O)(O)CP(C)C: 82.1 ± 0.6